Calculated reactions, lowest barriers found (electronic energies, gas phase; relative to the pair in contact; products in contact; machine-learned potential, ±4 kJ/mol)

C[O-].ClC/C=C\c1ccc(Cl)cc1

| product | barrier (kJ/mol) | reaction energy (kJ/mol) |
|---|---|---|
| CO.Cl/C=C/[CH-]c1ccc(Cl)cc1 | 10 | -35 |
| CO.ClC/C=C\c1[c-]cc(Cl)cc1 | 30 | 26 |
| CO.ClC/C=C\c1c[c-]c(Cl)cc1 | 43 | 32 |
| C=CC(OC)c1ccc(Cl)cc1.[Cl-] | 50 | -173 |
| CO.ClC/[C-]=C\c1ccc(Cl)cc1 | 58 | 51 |